Lowest calculated barriers found (gas phase, electronic energies; products apart; closed-shell steps only)

**O=S(=O)(O)OC1CCCCC1**

| product | barrier (kJ/mol) | reaction energy (kJ/mol) |
|---|---|---|
| O=S(=O)([O-])[OH+]C1CCCCC1 | 152 ± 3 | 59 ± 3 |
| C1=CCCCC1.O=S(=O)(O)O | 169 ± 3 | 81 ± 3 |
| O=S1(O)(O)OC2CCCC1C2 | 379 ± 3 | 200 ± 3 |
| O=S(O)OC1CCCCCO1 | 470 ± 3 | 85 ± 3 |

---

**COC(=O)[C@H]1CCC[C@H](O[N+](=O)[O-])C1**

| product | barrier (kJ/mol) | reaction energy (kJ/mol) |
|---|---|---|
| COC(=O)C1CCCC(=O)C1.O=NO | 209 ± 4 | -87 ± 4 |

---

**[N-]=[N+]=CC1CCCCC1**

| product | barrier (kJ/mol) | reaction energy (kJ/mol) |
|---|---|---|
| C=C1CCCCC1.N#N | 163 ± 3 | -205 ± 3 |
| C1=NN[C@H]2CCC[C@@H]1C2 | 214 ± 3 | -64 ± 3 |
| C1CCC(C2N=N2)CC1 | 218 ± 9 | 28 ± 3 |
| N=NC=C1CCCCC1 | 223 ± 3 | 0 ± 3 |
| C1=NN[C@H]2CCCC[C@H]12 | 230 ± 3 | -54 ± 3 |
| C1=NN2CCCCC1C2 | 401 ± 3 | -11 ± 3 |

---

**O=[N+]([O-])O[C@H]1CCC[C@H](O)C1**

| product | barrier (kJ/mol) | reaction energy (kJ/mol) |
|---|---|---|
| O=[N+]([O-])O.OC1C=CCCC1 | 201 ± 3 | 83 ± 3 |
| O=C1CCCC(O)C1.O=NO | 209 ± 4 | -86 ± 3 |

---

**NC(=O)[C@H]1CCC[C@H](OO)C1**

| product | barrier (kJ/mol) | reaction energy (kJ/mol) |
|---|---|---|
| N=C(O)[C@H]1CCC[C@H](OO)C1 | 214 ± 3 | 49 ± 3 |
| NC(=O)[C@H]1CCC[C@H]([OH+][O-])C1 | 337 ± 3 | 172 ± 3 |
| N=C=O.OOC1CCCCC1 | 391 ± 3 | 74 ± 3 |

---

**COOC1CCCCC1**

| product | barrier (kJ/mol) | reaction energy (kJ/mol) |
|---|---|---|
| CO.O=C1CCCCC1 | 174 ± 9 | -214 ± 2 |
| OCOC1CCCCC1 | 278 ± 8 | -253 ± 2 |

---

**COP(=O)(OC)OC1CCCCC1**

| product | barrier (kJ/mol) | reaction energy (kJ/mol) |
|---|---|---|
| C1=CCCCC1.COP(=O)(O)OC | 243 ± 4 | 72 ± 4 |

---

**CS(=O)(=O)O[C@H]1CCC[C@H](N)C1**

| product | barrier (kJ/mol) | reaction energy (kJ/mol) |
|---|---|---|
| CS(=O)(=O)O.NC1C=CCCC1 | 182 ± 4 | 79 ± 4 |
| CS(=O)(=O)O.NC1CC=CCC1 | 209 ± 4 | 75 ± 4 |
| C=S(=O)(O)OC1CCCC(N)C1 | 297 ± 4 | 205 ± 4 |
| CS(=O)(=O)OC1CC=CCC1.N | 324 ± 4 | 66 ± 4 |
| C[SH](=O)=O.NC1CCCC(=O)C1 | 410 ± 4 | 104 ± 4 |
| CC(CCCC=N)OS(C)(=O)=O | 436 ± 4 | 66 ± 4 |
| CCCC(CC=N)OS(C)(=O)=O | 456 ± 4 | 71 ± 4 |